Reactions found by calculation (gas phase, electronic energies; closed-shell steps only)

C[C@@H]1C[CH2:1]O[C@H:2]2[C@@H]1[CH2:3]2>>C[C@@H]1C[CH:1]=[O+][CH-:2][C@@H]1[CH3:3]
broken C1–H4, C2–C3; formed C3–H4
barrier 278 ± 1 kJ/mol, ΔE = 143 ± 1 kJ/mol

C[C@@H]1CCO[C@@H:1]2[CH2:2][C@H:3]12>>CC1CCO[CH:1]=[C:3]1[CH3:2]
broken C1–C2, C3–H4; formed C2–H4
barrier 292 ± 1 kJ/mol, ΔE = -63 ± 1 kJ/mol

C[C@@H]1CCO[C@@H:1]2[CH2:2][C@H:3]12>>CC1CCO[C:1](=[CH2:2])[CH2:3]1
broken C1–H4, C2–C3; formed C3–H4
barrier 304 ± 8 kJ/mol, ΔE = -57 ± 1 kJ/mol

C[C@H]1[C@H]2C[C@H]2[O:3][CH2:2][CH2:1]1>>C[C@@H]([C@H]1C[C@H]1[OH:3])[CH:1]=[CH2:2]
broken C1–H4, C2–O3; formed O3–H4
barrier 325 ± 1 kJ/mol, ΔE = 46 ± 1 kJ/mol

C[C@@H]1CC[O:1][C@H:2]2[C@@H]1[CH2:3]2>>CC(CC[OH:1])C1[CH:2]=[CH:3]1
broken O1–C2, C3–H4; formed O1–H4
barrier 342 ± 1 kJ/mol, ΔE = 155 ± 1 kJ/mol